Lowest calculated barriers found (electronic energies, gas phase; closed-shell steps only; machine-learned potential, ±1.4 kcal/mol)

{"reactant": "NC(=O)[C@H]1C(=O)NC(=O)[C@@H]1c1ccc(C(F)(F)F)cc1", "reactions_kcal_mol": [{"product": "NC(=O)[C@H]1C(O)=NC(=O)[C@@H]1c1ccc(C(F)(F)F)cc1", "reaction_energy": 19.5, "barrier": 56.4, "type": "[1,3] hydrogen shift"}]}